Computed reactions, easiest found (electronic energies, gas phase; relative to separate molecules; products apart, ions in contact; closed-shell steps only; from a machine-learned potential)

Start: C=C[C@H]1[C@H]2C[C@@H]12.NP1C=NC1=O
* NP1CN(C/C=C2/[C@H]3C[C@@H]23)C1=O, ΔE = -113 ± 4 kJ/mol, Ea = 162 ± 4 kJ/mol  (addition)
Start: [O-]/[O+]=C\c1ccncc1
* C1=CC2=COOC2C=N1, ΔE = -1 ± 3 kJ/mol, Ea = 105 ± 3 kJ/mol  (ring closure (ring of 5))
Start: FC(F)=C=C1CC(F)N1
* F.FC#CC1=NC(F)C1, ΔE = +123 ± 3 kJ/mol, Ea = 187 ± 3 kJ/mol  (loss of hydrogen fluoride)
* FC(F)=CC1=NC(F)C1, ΔE = -81 ± 3 kJ/mol, Ea = 227 ± 3 kJ/mol  ([1,3] hydrogen shift)
* F.FC(F)=C=C1CC=N1, ΔE = +91 ± 3 kJ/mol, Ea = 235 ± 3 kJ/mol  (loss of hydrogen fluoride)
* N=CCC(F)=C=C(F)F, ΔE = +1 ± 3 kJ/mol, Ea = 272 ± 3 kJ/mol
* F.FC#CC1=CC(F)N1, ΔE = +162 ± 3 kJ/mol, Ea = 280 ± 3 kJ/mol  (loss of hydrogen fluoride)
* FC1CC#CC(F)(F)N1, ΔE = +22 ± 3 kJ/mol, Ea = 295 ± 3 kJ/mol  ([1,3] shift of a group)
* FC(F)=CC1=CC(F)N1, ΔE = -34 ± 3 kJ/mol, Ea = 349 ± 3 kJ/mol  ([1,3] hydrogen shift)
Start: O=CC(S)(Cl)CO
* OC[C@@]1(Cl)S[C@H]1O, ΔE = +15 ± 2 kJ/mol, Ea = 157 ± 2 kJ/mol
* Cl.O=CC(=S)CO, ΔE = +63 ± 2 kJ/mol, Ea = 192 ± 2 kJ/mol  (loss of hydrogen chloride)
* O[C@@H]1OC[C@@]1(S)Cl, ΔE = +48 ± 2 kJ/mol, Ea = 230 ± 2 kJ/mol
* O[C@@H]1OC[C@]1(S)Cl, ΔE = +56 ± 2 kJ/mol, Ea = 242 ± 2 kJ/mol
* C=C(S)Cl.O=CO, ΔE = +24 ± 2 kJ/mol, Ea = 279 ± 2 kJ/mol  (loss of formic acid)
* CO.O=CC(=S)Cl, ΔE = +112 ± 2 kJ/mol, Ea = 315 ± 2 kJ/mol  (loss of methanol)
* O=CC(O)(Cl)CS, ΔE = -26 ± 2 kJ/mol, Ea = 329 ± 2 kJ/mol
Start: CC/C(N)=C(\Br)NC
* CCC(N)=C=[NH+]C.[Br-], ΔE = +83 ± 3 kJ/mol, Ea = 144 ± 3 kJ/mol  (dissociation)
Start: NC(=O)C1=CCCC1C(=O)O
* N=C(O)C1=CCCC1C(=O)O, ΔE = +56 ± 3 kJ/mol, Ea = 208 ± 3 kJ/mol  ([1,3] hydrogen shift)
* NC(=O)C1=CCCC1.O=C=O, ΔE = -4 ± 3 kJ/mol, Ea = 218 ± 3 kJ/mol  (loss of carbon dioxide)
* N=C1OC(O)(O)C2CCC=C12, ΔE = +126 ± 3 kJ/mol, Ea = 292 ± 3 kJ/mol
* NC(=O)[C@@H]1[C@@H]2CC[C@H]1C(=O)O2, ΔE = +15 ± 3 kJ/mol, Ea = 338 ± 3 kJ/mol
* N=C=O.O=C(O)C1C=CCC1, ΔE = +91 ± 3 kJ/mol, Ea = 340 ± 3 kJ/mol  (loss of isocyanic acid)
* N=C1O[C@@]12CCC[C@H]2C(=O)O, ΔE = +172 ± 3 kJ/mol, Ea = 344 ± 3 kJ/mol
Start: C=C(S)C#CS
* C=C(S)C=C=S, ΔE = -59 ± 2 kJ/mol, Ea = 180 ± 2 kJ/mol
* C=C([S-])C=C=[SH+], ΔE = +158 ± 9 kJ/mol, Ea = 217 ± 9 kJ/mol  ([1,3] hydrogen shift)
* CC(=S)C#CS, ΔE = -25 ± 2 kJ/mol, Ea = 223 ± 2 kJ/mol  ([1,3] hydrogen shift)
* C=C1S/C1=C/S, ΔE = -5 ± 2 kJ/mol, Ea = 260 ± 2 kJ/mol
* C=C=C=C(S)S, ΔE = +29 ± 2 kJ/mol, Ea = 277 ± 2 kJ/mol  ([1,3] shift of a group)
Start: C=C(C)N(C)C(=O)C(C)(C)N
* C=C1COC(C(C)(C)N)N1C, ΔE = +42 ± 3 kJ/mol, Ea = 389 ± 3 kJ/mol